Partners for BrC1CN1: lowest computed barriers found (electronic energies, gas phase; reactants and products apart; from a machine-learned potential, ±0.5 kcal/mol)

methylborane: CB[C@@H]1N[C@H]1Br.[H][H], barrier 21.5 kcal/mol, ΔE -2.2 kcal/mol
phosphaethene: CPN1CC1Br, barrier 28.9 kcal/mol, ΔE -32.9 kcal/mol
dimethylborane: C.CB[C@@H]1N[C@H]1Br, barrier 33.0 kcal/mol, ΔE -5.7 kcal/mol
formic acid: OC(O)N1CC1Br, barrier 38.2 kcal/mol, ΔE -1.5 kcal/mol
1,3-butadiene: C/C=C\CN1CC1Br, barrier 40.3 kcal/mol, ΔE -17.1 kcal/mol
methyl azide: C/N=[N+](\Br)[N-]CC=N, barrier 43.9 kcal/mol, ΔE +10.3 kcal/mol